Isomers by computed energy, kJ/mol (gas phase, no zero-point energy; best shapes found)

isomer,energy
CCC(C=S)OC(C)=O,0
CC(=O)OCCCC=S,6 ± 3
CC(=O)O[C@@H]1CC[C@H]1S,12 ± 3
C=C(O)O[C@@H]1CC[C@H]1S,128 ± 3
C[C@]1(O)O[C@@H]2CC[C@H]2S1,133 ± 3

---

isomer,energy
C/C(N)=C1\CNOC1=S,0
CC(=N)C1=C(S)ONC1,66 ± 3
CC(=N)C(=C=S)CNO,123 ± 3
C/C(N)=C1\CN2OC12S,185 ± 3
C/C(N)=C(/C#[S+])CN[O-],230 ± 9

---

isomer,energy
F[C@@H]1CC[C@H](S)C1(F)F,0
FC(F)(F)CCCC=S,1 ± 3
CCC(C=S)C(F)(F)F,8 ± 3
FC(F)(F)[C@@H]1CC[C@@H]1S,24 ± 3

---

isomer,energy
CCC(C=O)c1ccc(OC)cc1,0
COc1ccc([C@@H]2CC[C@@H]2O)cc1,55 ± 2
COC1=CC/C(=C/CCC=O)C=C1,128 ± 2

---

isomer,energy
COC1C=C(F)C(=S)C(=O)O1,0
COC(=O)/C=C(/F)C(=S)C=O,1 ± 3
COSc1c(F)ccoc1=O,7 ± 3
C=[O+]C1CC(F)=C([S-])C(=O)O1,184 ± 9

---

isomer,energy
CCC(Cl)C=S,0
S=CCCCCl,1 ± 2
S[C@@H]1CC[C@H]1Cl,13 ± 2
S[C@H]1C[C@H](Cl)C1,21 ± 2
SC(Cl)C1CC1,38 ± 2

---

isomer,energy
C#CC1(F)C=CSC1=C,0
C#C[C@@]12C=CS[C@]1(F)C2,30 ± 3
C#CS/C=C\C(F)=C=C,143 ± 3

---

isomer,energy
CC1(C)OC=CC=C1CCl,0
CC1(C)OCC=C/C1=C/Cl,32 ± 3
C[C@@]12C[C@]1(CCl)C=CCO2,74 ± 3

---

isomer,energy
C1CCSC1,0
C=C(S)CC,65 ± 1
CCCC=S,68 ± 1
CC/C=C/S,71 ± 1
SC1CCC1,89 ± 1
SCC1CC1,101 ± 1

---

isomer,energy
C[SiH](Cl)CCC#N,0
C[SiH](Cl)CC=C=N,108 ± 2
C[Si@@]1(Cl)C[C@H]1C=N,121 ± 2
C[SiH](Cl)NC1=CC1,152 ± 2
C[Si@@H](Cl)C[C@@H]1C=N1,182 ± 2